Isomers, calculated energies in kcal/mol (gas phase, electronic energies; best shapes found)

isomer,energy
C=C1CN=C(CCC)S1,0.0
CCCC1=N[C@@H]2C[C@@H]2S1,7.5 ± 0.6
[C-]#[N+]CC(=C)SCCC,30.0 ± 0.6
CCC=C=NCC(C)=S,32.6 ± 0.6

---

isomer,energy
CC#CC(CC=O)C(C)=O,0.0
CC(=O)C1=C=C(C)OCC1,16.6 ± 0.4
CC1=C2/C(=C(\C)O)C2CO1,44.0 ± 0.4

---

isomer,energy
CC(=O)N(C)C(C)CCl,0.0
C[C@@H]1O[C@@H](Cl)[C@H](C)N1C,13.2 ± 0.6
C=C[C@H](Cl)O[C@@H](C)NC,29.2 ± 0.6

---

isomer,energy
CC1COC=C1N,0.0
C=C/C(N)=C\OC,17.4 ± 0.5
COC1CC=C1N,22.3 ± 0.5
CO[C@@H]1C(=N)[C@H]1C,38.1 ± 0.5

---

isomer,energy
CC#C/C(N)=N/C(C)=N/O,0.0
CC#CC(=N)/N=C(/C)NO,10.0 ± 0.7
CC#C/C(N)=N/C(C)N=O,23.7 ± 0.7
C/C=C1N=C/1/N=C(/C)NO,30.6 ± 0.7

---

isomer,energy
CC1CCNC(=S)C1,0.0
C=C1CCNC(S)C1,19.6 ± 0.6
C[C@@]12CCN[C@@H](C1)S2,21.1 ± 0.6
C=C(C)CCNC=S,22.0 ± 0.6
C=C(C)CC/N=C/S,33.6 ± 0.6
C=C1CC[NH2+]C([S-])C1,39.1 ± 0.6

---

isomer,energy
NC(=S)C(N)CO,0.0
N=C(S)C(N)CO,13.9 ± 0.5
N/C(S)=C(\N)CO,17.0 ± 0.5
N[C@@H]1CO[C@@]1(N)S,26.1 ± 0.5
N[C@@]1(S)N[C@H]1CO,32.9 ± 0.5

---

isomer,energy
C/C(O)=C1/CCC(=O)N1,0.0
CC(=O)C1CCC(O)=N1,1.4 ± 0.6
CC(=O)C1(N)CCC1=O,22.3 ± 0.6
CCC1(C(C)=O)NC1=O,32.3 ± 0.7
CC(=O)[C@@]12CC[C@]1(O)N2,43.3 ± 0.6

---

isomer,energy
CC/C=N/N,0.0
C/C=C/NN,8.1 ± 0.3
C=CCNN,14.4 ± 0.3
CC/C=[NH+]/[NH-],23.3 ± 0.3

---

isomer,energy
Cc1ccc(N)s1,0.0
CC#CCC(N)=S,28.2 ± 0.5
CC#C/C=C(\N)S,39.1 ± 0.5
CC#CCC(=N)S,39.7 ± 0.5